Easiest reactions found, calculated (gas phase, no zero-point energy; products apart; closed-shell steps only; ±0.6 kcal/mol)

reaction, barrier, reaction energy (kcal/mol)
CC(=O)ONCCF>>CC(=O)O.N=CCF  44  -22
CC(=O)ONCCF>>C=CNOC(C)=O.F  65  11
CC(=O)ONCCF>>C=C(O)ONCCF  78  28
CC(=O)ONCCF>>C=CF.CC(=O)ON  79  20
CC(=O)ONCCF>>C=NOC(C)=O.CF  90  20